Calculated relative energies of isomers, kcal/mol (electronic energies, gas phase; best shapes found)

C=CC(=C)[SiH3]  0.0
[SiH3]C1=CCC1  9.3 ± 0.4
[SiH3]C1C=CC1  11.5 ± 0.4

---

CCC(=N)C(C)C(=N)CON  0.0
C/C=C(\N)C(C)C(=N)CON  0.8 ± 0.8
CC/C(N)=C(/C)C(=N)CON  1.6 ± 0.8
C/C=C(N)/C(C)=C(\N)CON  3.4 ± 0.8